Isomers by computed energy, kcal/mol (electronic energies, gas phase; best shapes found; machine-learned potential, ±0.8 kcal/mol)

isomer,energy
CC(=O)C(N)C(=O)NCC(=O)O,0.0
C/C(O)=C(/N)C(=O)NCC(=O)O,6.1
C=C(O)C(N)C(=O)NCC(=O)O,10.3
CC(=O)[C@@H](N)[C@]1(O)NCC(=O)O1,13.3
C[C@@]1(O)[C@@H](N)C(=O)N1CC(=O)O,17.4

---

isomer,energy
BNCc1ccc(OC)cc1,0.0
BN/C=C1/C=CC(OC)=CC1,22.9
[BH3-]/[NH+]=C\c1ccc(OC)cc1,25.9
COC1=CC2[BH2-][NH2+]C=C2C=C1,37.9

---

isomer,energy
CCN/C=N\CC(O)C(O)=S,0.0
CCNCN1CC(O)C(=O)S1,5.9
CCNCN(C)SC(=O)C=O,18.1

---

isomer,energy
CSCNC(=O)C(N)C(C)=O,0.0
CSCNC(=O)C(N)CC=O,8.1
CSCNC(=O)/C(N)=C/CO,11.8
CSCNC(=O)[C@@H](N)[C@@H]1CO1,26.6